[1,6] hydrogen shift, calculated barrier and reaction energy (gas phase, electronic energies; closed-shell steps only; machine-learned potential)

(barrier, reaction energy; kJ/mol)
CCC(=C=N)C#CN>>CCC([C]N)=C=C=N  217 ± 2  +103 ± 2
N#CN=C=CO>>N=C=[N+]=C=C[O-]  199 ± 2  +119 ± 2
C/C=C/S/C(CN)=N/P>>CC/C=[S+]\[C-](CN)N=P  193 ± 3  +121 ± 9
OC(Cl)C=C=NC1=CNC1>>O/C(Cl)=C\[C]N=C1CNC1  273 ± 3  +68 ± 3